[1,3] hydrogen shift: 6 computed examples (electronic energies, gas phase; closed-shell steps only; ±3 kJ/mol)

barrier, reaction energy in kJ/mol
O=C(CCl)CC(=O)C(F)(F)F>>O=C(/C=C(\O)C(F)(F)F)CCl  276  -18
C#CC(=O)CC(=O)c1ccncc1>>C#C/C(O)=C\C(=O)c1ccncc1  252  19
C=C=C1NCC(O)C1=O>>C=CC1=NCC(O)C1=O  246  -85
O=C(CC(=O)C(F)(F)F)B(O)O>>O=C(/C=C(/O)B(O)O)C(F)(F)F  247  -27
C/C=C(O)/N=C/C(C)(C)NC>>C/C=C([O-])/[NH+]=C/C(C)(C)NC  167  86
O=C(CO)CC(=O)CF>>O=C(/C=C(/O)CF)CO  257  8